Easiest reactions found, calculated (gas phase, electronic energies; relative to separate molecules; ±0.8 kcal/mol)

**CC(=O)C(O)Br.COSC#N**

| product | reaction energy (kcal/mol) | barrier (kcal/mol) | kind |
|---|---|---|---|
| C=C(OC(=N)SOC)C(O)Br | -2 | 34 | addition |
| COSC(=N)O/C(C)=C(\O)Br | 4 | 42 | addition |